Addition, calculated (electronic energies, gas phase; relative to separate molecules; closed-shell steps only; ±3 kJ/mol)

reaction energy in kJ/mol
OCC1=C(O)C1.SC1=CS1 | O=C1C[C@]1(CO)[C@]1(S)CS1 | -332
C1=CNCC1.NC1NC(=S)S1 | N[C@H]1N=C(S[C@H]2CCCN2)S1 | -43
COC1=C(C)N1.CSSC=N | C=C1N[C@]1(OC)[C@H](N)SSC | -198
C1=NN[SiH2]C1.NC#CCNS | N/C(=C\CNS)N1C=C[SiH2]N1 | -131
C/C(N)=C(/C)Cl.C/C(O)=C(/N)Br | C=C(O)[C@](N)(Br)[C@](C)(N)[C@@H](C)Cl | -48
CC(=N)NC=O.O=C/C=C/CS | CC(=N)/N=C\OC(O)/C=C/CS | 36
C=C(C)C.NCC(N)=C=S | C=C(C)CC(N)(C=S)CN | -106
N=C(Cl)OCBr.O/N=C1/NOP1 | O/N=C1/NOP1NC(Cl)OCBr | -133
CC(=N)NC=O.O=C/C=C/CS | CC(=N)/N=C\OC(CS)CC=O | 9
CC(=N)CN=O.O=CC(F)(F)Cl | N=C(CN=O)CC(O)C(F)(F)Cl | -98